Easiest reactions found, calculated (gas phase, electronic energies; relative to separate molecules; from a machine-learned potential, ±2 kJ/mol)

# C=P.O=C=CCS

| product | reaction energy (kJ/mol) | barrier (kJ/mol) | kind |
|---|---|---|---|
| O=C1CPC1CS | -171 | 60 | [2+2] cycloaddition |
| C=CC(=O)CPS | -193 | 77 |  |
| O=C(/C=C/S)CP | -147 | 108 | addition |
| C=PC(C=O)CS | -117 | 109 | addition |
| O=C=CCSCP | -103 | 148 | addition |
| C=PC(=O)CCS | -123 | 156 | addition |